Calculated relative energies of isomers, eV (gas phase, electronic energies; best shapes found; machine-learned potential)

| isomer | energy |
|---|---|
| CC(Br)C=N | 0.00 |
| N=CCCBr | 0.04 ± 0.02 |
| BrNC1CC1 | 1.46 ± 0.02 |

| isomer | energy |
|---|---|
| CC1CN=CC(=N)C1 | 0.00 |
| CC1C=NC=C(N)C1 | 0.05 ± 0.02 |
| CC1C=C(N)C=NC1 | 0.12 ± 0.02 |
| CC1=CC(N)=CNC1 | 0.28 ± 0.02 |
| CN1C=C(N)C=CC1 | 0.61 ± 0.02 |
| C[C@@H]1C=N[C@H]2[C@H](N)[C@H]21 | 0.68 ± 0.02 |
| C[C@@H]1C=N[C@@H]2[C@@H](N)[C@@H]21 | 0.71 ± 0.02 |
| C=N/C=C(N)\C=C\C | 0.83 ± 0.02 |
| CC12CC(N)=CN1C2 | 0.89 ± 0.02 |
| C=C/C=C(/N)CN=C | 1.04 ± 0.02 |

| isomer | energy |
|---|---|
| CC(C)C(C)(N)C=N | 0.00 |
| C[C@@H]1C[C@@H](N)[C@]1(C)N | 0.27 ± 0.02 |
| CC(C)[C@@]1(C)N[C@H]1N | 0.49 ± 0.02 |

| isomer | energy |
|---|---|
| CC(S)C(=O)SN | 0.00 |
| CC(S)C(=S)ON | 1.66 ± 0.02 |
| C[C@@H]1S[C@@]1(S)ON | 2.21 ± 0.02 |
| C/C(S)=C(/S)ON | 2.32 ± 0.02 |

| isomer | energy |
|---|---|
| C=C1CCC=C1C=S | 0.00 |
| CC1=C(C=S)[C@@H]2C[C@H]12 | 1.62 ± 0.02 |
| CC1=C[C@H]2C[C@@]12C=S | 1.71 ± 0.02 |

| isomer | energy |
|---|---|
| CC(C)(N)C1CNC1=O | 0.00 |
| CC1(C)NC(=O)C1CN | 0.05 ± 0.03 |
| CC(C)(N)C(=C=O)CN | 0.84 ± 0.03 |
| C[C@@]1(N)C[C@]1(C=O)CN | 1.03 ± 0.03 |
| CC(C)(N)C1(C=O)CN1 | 1.09 ± 0.03 |
| CC(C)(N)C1=C(O)NC1 | 1.30 ± 0.03 |

| isomer | energy |
|---|---|
| CC(NC=S)C(C)(C)Cl | 0.00 |
| C[C@@H]1N[C@H](S)C[C@]1(C)Cl | 0.19 ± 0.03 |
| C[C@H]1[C@@H](Cl)[C@@H](S)N[C@H]1C | 0.39 ± 0.03 |
| C[C@@H]1[NH2+][C@H]([S-])C[C@]1(C)Cl | 1.09 ± 0.03 |

| isomer | energy |
|---|---|
| C[C@@]1(O)CC(=O)N[C@@H](F)O1 | 0.00 |
| C[C@@]1(O)CC(O)=N[C@@H](F)O1 | 0.38 ± 0.03 |
| CC(=O)C/C(O)=N\C(O)F | 0.58 ± 0.03 |
| C=C(O)NC(F)OC(C)=O | 0.82 ± 0.03 |

| isomer | energy |
|---|---|
| CCC(=O)CNC#N | 0.00 |
| N=C1CCC2(CN2)O1 | 0.57 ± 0.02 |
| CC/C(=N/C)OC#N | 0.86 ± 0.02 |
| CCC1(OC#N)CN1 | 1.44 ± 0.02 |

| isomer | energy |
|---|---|
| C1OC2(CS1)OPCS2 | 0.00 |
| OPCSC1=CSCO1 | 0.68 ± 0.03 |
| OPCSC1C=[S+][CH-]O1 | 2.32 ± 0.03 |
| OPCSC1[C]SCO1 | 2.47 ± 0.03 |